Lowest calculated barriers found (gas phase, no zero-point energy; products apart; closed-shell steps only)

Start: O=CC1=NC(C=O)C1

| product | barrier (kJ/mol) | reaction energy (kJ/mol) |
|---|---|---|
| C=C(C=O)/N=C\C=O | 119 ± 2 | -11 ± 2 |
| C=C(C=O)/N=C/C=O | 134 ± 2 | -30 ± 2 |
| O=CC1=C[C@H]2[C@@H](O)N12 | 229 ± 2 | 133 ± 2 |
| O=CC1=N/C(=C/O)C1 | 331 ± 2 | 24 ± 2 |
| O=CO/C=C1\CC=N1 | 362 ± 2 | 6 ± 2 |


Start: C[C@H]1C(Cl)(Cl)OO[C@]1(O)Cl

| product | barrier (kJ/mol) | reaction energy (kJ/mol) |
|---|---|---|
| CC1C(=O)OOC1(Cl)Cl.Cl | 108 ± 3 | -15 ± 3 |
| CC1=C(O)OOC1(Cl)Cl.Cl | 161 ± 3 | 68 ± 3 |
| CC(C(=O)Cl)C(Cl)(Cl)OO | 189 ± 3 | 3 ± 3 |
| CC1=C(Cl)OOC1(O)Cl.Cl | 193 ± 3 | 55 ± 3 |


Start: CCCC(O)CN

| product | barrier (kJ/mol) | reaction energy (kJ/mol) |
|---|---|---|
| CCCC(C)=O.N | 294 ± 2 | -4 ± 2 |
| CC/C=C/CN.O | 305 ± 2 | 62 ± 2 |
| CCC/C=C/N.O | 311 ± 2 | 46 ± 2 |
| CCC.NCC=O | 378 ± 2 | 62 ± 2 |
| CCCC=O.CN | 399 ± 2 | 70 ± 2 |
| CCC.N/C=C\O | 469 ± 2 | 81 ± 2 |


Start: O=C1CC(CF)=C=NS1

| product | barrier (kJ/mol) | reaction energy (kJ/mol) |
|---|---|---|
| N#CC1(CF)CC(=O)S1 | 56 ± 9 | -193 ± 3 |


Start: C/C(F)=C(/C)C(=O)N=S

| product | barrier (kJ/mol) | reaction energy (kJ/mol) |
|---|---|---|
| CC1(F)C2(C)C3([O-])[N+]#S132 | 106 ± 9 | 31 ± 9 |
| C/C(F)=C(/C)C12N=S1O2 | 107 ± 9 | -3 ± 9 |
| C=C(F)C1(C)C(=O)N1S | 128 ± 9 | 48 ± 9 |
| C=C(F)/C(C)=C(\O)N=S | 139 ± 9 | 13 ± 9 |


Start: C#C[C@H](CS)C[C@@H](C)OPC

| product | barrier (kJ/mol) | reaction energy (kJ/mol) |
|---|---|---|
| C=C=CCC(C)OPC.C=S | 186 ± 3 | 115 ± 3 |
| C#CCCC(C)OPC.C=S | 347 ± 3 | 123 ± 3 |
| C=C1[C@H]([C@@H](C)OPC)[C@H]1CS | 447 ± 3 | 22 ± 3 |